Easiest reactions found, calculated (gas phase, no zero-point energy; products apart)

reaction, barrier, reaction energy (kcal/mol)
C=C(CF)C(F)Cl>>F/C=C(\CF)CCl,51.8 ± 0.5,0.3 ± 0.5
C=C(CF)C(F)Cl>>FC[C@]1(Cl)C[C@@H]1F,60.6 ± 0.5,10.2 ± 0.5
C=C(CF)C(F)Cl>>FC(Cl)C1(F)CC1,75.3 ± 2.1,6.3 ± 0.5
C=C(CF)C(F)Cl>>C/C(CF)=C(/F)Cl,86.4 ± 0.5,-0.1 ± 0.5
CC/C=C/C(=O)/C(=C\O)CC>>CC/C=C/C(O)=C(/C=O)CC,3.1 ± 0.4,-0.5 ± 0.4
CC/C=C/C(=O)/C(=C\O)CC>>CC/C=C/C1=C(CC)C(O)O1,57.1 ± 0.4,28.3 ± 0.4
CC/C=C/C(=O)/C(=C\O)CC>>CCC(=C/O)/C(O)=C/C1CC1,68.9 ± 0.4,22.8 ± 0.4
C/C(Cl)=C(/C)C(N)O>>C/C(Cl)=C(/C)C=O.N,41.0 ± 0.6,5.8 ± 0.6
C/C(Cl)=C(/C)C(N)O>>C/C(Cl)=C(/C)C=N.O,54.7 ± 0.6,8.2 ± 0.6
C/C(Cl)=C(/C)C(N)O>>C/C=C(/C)Cl.N=CO,90.9 ± 0.6,8.7 ± 0.6